Easiest reactions found, calculated (gas phase, electronic energies; products apart; machine-learned potential)

Start: C#COCNC(Cl)CO

| product | reaction energy (kJ/mol) | barrier (kJ/mol) |
|---|---|---|
| C=C=O.C=NC(Cl)CO | -75 ± 3 | 85 ± 3 |
| C#COC/N=C\CO.Cl | 94 ± 3 | 133 ± 3 |
| O=C=CCNC(Cl)CO | -152 ± 3 | 157 ± 3 |

Start: C=NC[C@@H]1N[C@H]1CC

| product | reaction energy (kJ/mol) | barrier (kJ/mol) |
|---|---|---|
| C=NC/C=[NH+]/[CH-]CC | 95 ± 2 | 203 ± 3 |
| C=NC.CCC1C=N1 | 141 ± 2 | 243 ± 2 |
| C=NCCC(=N)CC | -77 ± 2 | 270 ± 9 |
| C=NC/C(N)=C\CC | -57 ± 2 | 277 ± 2 |
| C=NCC/N=C/CC | -47 ± 2 | 300 ± 2 |
| C#[N+][CH-][C@@H]1N[C@H]1CC.[H][H] | 258 ± 2 | 326 ± 2 |
| C=NC.CCC1=CN1 | 264 ± 2 | 337 ± 2 |